Computed reactant, transition state and product (electronic energies, gas phase; machine-learned potential, ±0.6 kcal/mol)

C=COC[C@H](C)[C@@H](C)N → C[C@H]1COCCN[C@@H]1C

24
reactant, positions in Å
C -1.983 -2.583 -1.196
C -0.844 -2.609 -0.501
O 0.023 -1.596 -0.289
C -0.334 -0.344 -0.860
C 0.703 0.700 -0.465
C 2.119 0.143 -0.572
C 0.434 1.325 0.913
C -0.660 2.378 0.854
N 0.028 0.300 1.875
H -2.362 -1.701 -1.686
H -2.559 -3.491 -1.265
H -0.494 -3.513 -0.020
H -0.364 -0.455 -1.949
H -1.328 -0.059 -0.510
H 0.606 1.510 -1.194
H 2.291 -0.309 -1.549
H 2.301 -0.624 0.179
H 2.847 0.942 -0.431
H 1.366 1.827 1.212
H -0.852 2.784 1.848
H -1.591 1.942 0.493
H -0.375 3.203 0.200
H 0.084 0.660 2.818
H 0.623 -0.515 1.820

24
transition state, 66 kcal/mol above the reactant
C -1.309 -1.254 0.627
C -0.266 -2.094 -0.065
O 0.035 -1.664 -1.415
C 0.004 -0.286 -1.646
C 0.782 0.586 -0.647
C 2.184 0.029 -0.427
C 0.046 0.919 0.664
C -1.118 1.878 0.461
N -0.392 -0.305 1.393
H -2.037 -0.678 0.055
H -1.825 -1.849 1.379
H -0.573 -3.133 -0.165
H 0.458 -0.145 -2.628
H -1.028 0.084 -1.726
H 0.878 1.561 -1.137
H 2.719 -0.007 -1.376
H 2.135 -0.983 -0.032
H 2.754 0.660 0.258
H 0.770 1.393 1.329
H -1.626 2.087 1.402
H -1.851 1.485 -0.240
H -0.745 2.820 0.064
H -0.712 -0.070 2.332
H 0.393 -1.118 1.269

24
product, -6 kcal/mol relative to the reactant
C -1.142 -1.232 0.745
C -0.450 -2.198 -0.205
O 0.487 -1.616 -1.091
C 0.209 -0.303 -1.532
C 0.789 0.762 -0.600
C 2.253 0.457 -0.305
C -0.005 0.959 0.697
C -1.284 1.765 0.456
N -0.209 -0.318 1.392
H -1.945 -0.704 0.221
H -1.627 -1.840 1.510
H -1.224 -2.728 -0.776
H 0.701 -0.213 -2.502
H -0.863 -0.158 -1.698
H 0.728 1.708 -1.150
H 2.804 0.251 -1.222
H 2.326 -0.415 0.339
H 2.726 1.303 0.196
H 0.627 1.548 1.366
H -1.870 1.845 1.372
H -1.918 1.325 -0.313
H -1.028 2.772 0.128
H -0.526 -0.124 2.331
H 0.117 -2.929 0.369

Bond lengths, start to saddle to product (Å; atoms in order): N9–H24 1.01, 1.14, 2.82; C1–N9 4.67, 1.53, 1.46; C2–H24 3.45, 1.78, 1.09